Calculated reaction path (gas phase, no zero-point energy; from a machine-learned potential, ±0.6 kcal/mol)

O=C1OOC2CN12 → C=NC=O.O=C=O (loss of carbon dioxide)

Start (Å)
O -1.849 0.991 1.383
C -1.097 0.302 0.779
O -0.516 -0.801 1.372
O 0.218 -1.530 0.353
C 0.288 -0.640 -0.733
C 0.852 0.693 -0.521
N -0.640 0.454 -0.552
H 0.308 -1.177 -1.669
H 1.201 1.278 -1.356
H 1.288 0.903 0.446

Saddle point (Å), 25.7 kcal/mol above the start
O -1.757 0.891 1.437
C -1.235 0.007 0.801
O -1.329 -1.267 1.068
O 0.569 -1.532 0.269
C 0.422 -0.737 -0.709
C 0.744 0.870 -0.322
N -0.535 0.311 -0.434
H 0.548 -1.023 -1.748
H 1.099 1.461 -1.155
H 1.200 0.982 0.652

Product (Å), -86.7 kcal/mol from the start
O -1.342 1.000 2.096
C -1.602 -0.128 1.991
O -1.889 -1.247 1.916
O 1.153 -2.118 -0.729
C 0.742 -1.068 -1.129
C 0.492 1.114 -0.539
N 0.181 -0.090 -0.266
H 0.747 -0.793 -2.198
H 1.142 1.386 -1.372
H 0.104 1.907 0.090

Changing bonds at start, saddle and product (Å; atoms numbered as listed): C2–N7 1.42, 1.45, 2.88; O3–O4 1.45, 2.08, 4.12; C5–C6 1.46, 1.68, 2.27


CC/N=C(/O)N(C)CC → CCNC(=O)N(C)CC ([1,3] hydrogen shift)

Start (Å)
C -0.852 -2.724 -0.368
C -1.248 -1.327 -0.822
N -0.252 -0.747 -1.700
C 0.363 0.323 -1.398
O 1.112 0.918 -2.363
N 0.381 1.041 -0.215
C 0.971 2.370 -0.244
C 0.650 0.315 1.024
C -0.277 0.722 2.157
H -1.643 -3.170 0.233
H 0.062 -2.707 0.226
H -0.671 -3.359 -1.233
H -2.170 -1.406 -1.402
H -1.475 -0.692 0.038
H 0.929 0.399 -3.155
H 2.061 2.337 -0.318
H 0.582 2.936 -1.084
H 0.697 2.884 0.674
H 1.691 0.498 1.316
H 0.561 -0.747 0.829
H -0.024 0.175 3.064
H -0.194 1.786 2.376
H -1.314 0.510 1.903

Saddle point (Å), 26.7 kcal/mol above the start
C -0.732 -2.787 -0.507
C -1.224 -1.394 -0.867
N -0.255 -0.643 -1.637
C 0.341 0.499 -1.338
O 0.724 1.026 -2.465
N 0.561 1.110 -0.159
C 1.233 2.397 -0.169
C 0.631 0.360 1.086
C -0.393 0.812 2.113
H -1.508 -3.350 0.010
H 0.149 -2.742 0.135
H -0.454 -3.328 -1.410
H -2.128 -1.483 -1.471
H -1.509 -0.844 0.033
H 0.107 -0.046 -2.782
H 2.318 2.277 -0.112
H 0.987 2.923 -1.084
H 0.898 2.981 0.686
H 1.639 0.481 1.491
H 0.508 -0.695 0.859
H -0.273 0.248 3.036
H -0.274 1.869 2.349
H -1.406 0.661 1.743

Product (Å), -16.8 kcal/mol from the start
C -1.079 -2.622 -0.483
C -1.170 -1.178 -0.938
N 0.065 -0.733 -1.577
C 0.543 0.564 -1.462
O 0.976 1.169 -2.430
N 0.510 1.118 -0.198
C 1.000 2.482 -0.121
C 0.800 0.304 0.979
C -0.136 0.584 2.143
H -2.010 -2.935 -0.012
H -0.268 -2.750 0.233
H -0.886 -3.285 -1.325
H -2.009 -1.058 -1.630
H -1.370 -0.524 -0.095
H 0.146 -1.012 -2.543
H 2.092 2.522 -0.162
H 0.606 3.056 -0.953
H 0.663 2.924 0.813
H 1.834 0.497 1.286
H 0.751 -0.743 0.692
H 0.121 -0.050 2.990
H -0.066 1.620 2.469
H -1.172 0.389 1.867

Bond lengths, start to saddle to product (Å; atoms in order): O5–H15 0.96, 1.28, 2.34; N3–H15 2.20, 1.34, 1.01